Calculated relative energies of isomers, kcal/mol (gas phase, electronic energies; best shapes found; machine-learned potential, ±0.7 kcal/mol)

isomer,energy
O=C1CC2=C(C[SiH](Cl)C2)O1,0.0
Oc1cc2c(o1)C[SiH](Cl)C2,12.6
O=C/C=C1/C[SiH](Cl)CC1=O,20.3
O=C=C[C@@H]1C[Si@@H](Cl)CC1=O,20.7
O=C=C[C@@H]1C[Si@H](Cl)CC1=O,21.2
O[C@@]12C[C@@]13C[Si@@H](Cl)C=C3O2,62.0

---

isomer,energy
C=C(C)C=C=NN,0.0
C=CC(C)=C=NN,1.5
C[C@@]12C[C@@H]1/C2=N/N,22.5

---

isomer,energy
NC1=CCC2CN12,0.0
C=C=C(N)CC=N,13.5
N=C=CCC1CN1,22.5
C/N=C/CC#CN,22.6
NC1=C2CC2CN1,27.6
NC#CCC1CN1,33.4

---

isomer,energy
CC1=C(S)N(C)CN(C)C1,0.0
C=NCC(C)(C)/C(S)=N/C,0.1
C/N=C/N(C)C/C(C)=C/S,1.7
C/N=C(S)/C(C)=C\N(C)C,6.0